Computed reactions, easiest found (gas phase, electronic energies; reactants and products apart; closed-shell steps only; machine-learned potential)

Reactions of C=C(NN)[C@@H](O)[C@H]([SiH3])S
- C/C(=[NH+]\N)[C@@H](O)[C@H]([SiH3])[S-]: Ea = 92 ± 3 kJ/mol, ΔE = 71 ± 3 kJ/mol
- C/C(=N/N)[C@@H](O)[C@H]([SiH3])S: Ea = 257 ± 3 kJ/mol, ΔE = -28 ± 3 kJ/mol
- C=C(C=O)NN.[SiH3]CS: Ea = 369 ± 3 kJ/mol, ΔE = 77 ± 3 kJ/mol

---

Reactions of NC1C=C(C=O)N1
- N=C(C=O)/C=C/N: Ea = 57 ± 2 kJ/mol, ΔE = -92 ± 2 kJ/mol

---

Reactions of C=C(/C=C/NC)C/C=C/C
- C/C=C/CC1=CC(NC)C1: Ea = 168 ± 3 kJ/mol, ΔE = 61 ± 3 kJ/mol
- C=C(/C=C/CC)/C=C/NC: Ea = 329 ± 3 kJ/mol, ΔE = -4 ± 3 kJ/mol

---

Reactions of C=C[C@@](N)(F)[C@H](O)OC
- C=CC(=N)C(O)OC.F: Ea = 121 ± 3 kJ/mol, ΔE = 68 ± 3 kJ/mol
- C=CC(N)(F)C=O.CO: Ea = 209 ± 3 kJ/mol, ΔE = 79 ± 3 kJ/mol

---

Reactions of C1=C2CCSC12.OC/N=C/[SiH3]
- O/C=N/[C@@H]([SiH3])[C@@]12CCS[C@@H]1C2: Ea = 39 ± 3 kJ/mol, ΔE = -309 ± 3 kJ/mol
- O/C=N/[C@@H]([SiH3])[C@]12CCS[C@H]1C2: Ea = 61 ± 3 kJ/mol, ΔE = -312 ± 3 kJ/mol

---

Reactions of C=C(O)/C(C)=C(\N)SN
- C/C(O)=C(/C)C(=N)SN: Ea = 94 ± 3 kJ/mol, ΔE = -25 ± 3 kJ/mol
- CC(=O)/C(C)=C(\N)SN: Ea = 203 ± 3 kJ/mol, ΔE = -79 ± 3 kJ/mol
- C=C=C(C)C(=N)SN.O: Ea = 205 ± 3 kJ/mol, ΔE = 98 ± 3 kJ/mol
- C=C(O)C(C)C(=N)SN: Ea = 222 ± 3 kJ/mol, ΔE = -16 ± 3 kJ/mol

---

Reactions of N=CC1(OC=O)CN1
- C=[NH+][C-](C=N)OC=O: Ea = 162 ± 2 kJ/mol, ΔE = 71 ± 3 kJ/mol
- N=CC1=NC1.O=CO: Ea = 168 ± 2 kJ/mol, ΔE = 96 ± 2 kJ/mol
- N=CC(=N)COC=O: Ea = 211 ± 2 kJ/mol, ΔE = -57 ± 2 kJ/mol
- N=CC(=O)NCC=O: Ea = 271 ± 2 kJ/mol, ΔE = -109 ± 2 kJ/mol
- C/N=C(/C=N)OC=O: Ea = 283 ± 2 kJ/mol, ΔE = -53 ± 2 kJ/mol
- N=C/C(=C\N)OC=O: Ea = 291 ± 9 kJ/mol, ΔE = -49 ± 2 kJ/mol
- N=CC(=O)CNC=O: Ea = 300 ± 3 kJ/mol, ΔE = -107 ± 2 kJ/mol

---

Reactions of C[C@@H]1S[C@@H](C)C(C)(C)C1=C=O
- C/C=C(\C=O)C(C)(C)C(C)=S: Ea = 263 ± 3 kJ/mol, ΔE = 61 ± 3 kJ/mol

---

Reactions of C=C(N)C#CC#N
- CC(=N)C#CC#N: Ea = 275 ± 2 kJ/mol, ΔE = -9 ± 2 kJ/mol
- C#CC#N.C=C=N: Ea = 364 ± 2 kJ/mol, ΔE = 142 ± 2 kJ/mol
- C=C1NC1=C=C=N: Ea = 413 ± 2 kJ/mol, ΔE = 233 ± 2 kJ/mol

---

Reactions of C#CO[C@@](F)(CN)[C@@](C)(N)S
- C#CO[C@@](F)(CN)[C@@](C)([NH3+])[S-]: Ea = 125 ± 3 kJ/mol, ΔE = 46 ± 3 kJ/mol
- C=C=O.CC(N)(S)/C(F)=C/N: Ea = 160 ± 3 kJ/mol, ΔE = -63 ± 3 kJ/mol
- C#CO.CC(N)(S)/C(F)=C\N: Ea = 247 ± 3 kJ/mol, ΔE = 85 ± 3 kJ/mol
- C=C1C[C@](N)(S)[C@](F)(CN)O1: Ea = 321 ± 9 kJ/mol, ΔE = -200 ± 3 kJ/mol

---

Reactions of N#C[C@@](N)(O)[C@@]1(Br)CN1
- N.N#CC(=O)C1(Br)CN1: Ea = 174 ± 3 kJ/mol, ΔE = 60 ± 3 kJ/mol
- Br.N#CC(N)(O)C1=NC1: Ea = 194 ± 3 kJ/mol, ΔE = 125 ± 3 kJ/mol
- N#CC(N)(O)C(=N)CBr: Ea = 231 ± 9 kJ/mol, ΔE = -82 ± 3 kJ/mol
- N#CC(=N)C1(Br)CN1.O: Ea = 260 ± 3 kJ/mol, ΔE = 57 ± 3 kJ/mol
- BrC1=NC1.N=C=C(N)O: Ea = 291 ± 3 kJ/mol, ΔE = 276 ± 3 kJ/mol

---

Reactions of CC1=CC=C=CN1
- C#C/C=C\C(C)=N: Ea = 107 ± 2 kJ/mol, ΔE = 1 ± 2 kJ/mol
- Cc1ccc[c-][nH+]1: Ea = 261 ± 2 kJ/mol, ΔE = -65 ± 2 kJ/mol
- C#CC.C#CC=N: Ea = 319 ± 2 kJ/mol, ΔE = 185 ± 2 kJ/mol
- C=C1C=CC=CN1: Ea = 369 ± 2 kJ/mol, ΔE = -153 ± 2 kJ/mol